Easiest reactions found, calculated (electronic energies, gas phase; relative to separate molecules; machine-learned potential, ±0.8 kcal/mol)

reaction, reaction energy, barrier (kcal/mol)
C=C(NC)ON.S=CC#CCl>>C/[NH+]=C(\CC(Cl)=C=C[S-])ON,-30.1,0.5
C=C(NC)ON.S=CC#CCl>>CN[C@@]1(ON)C[C@H](C#CCl)S1,-26.8,8.3
C=C(NC)ON.S=CC#CCl>>C=C(NC)O[NH2+]C(Cl)=C=C[S-],+3.1,19.7